Easiest reactions found, calculated (electronic energies, gas phase; products apart; ±0.6 kcal/mol)

reactant: CC1(N)OC(O)(O)S1
product: CC(N)=S.O=C(O)O
reaction energy: -21.8 kcal/mol
barrier: 15.3 kcal/mol

reactant: CC1(N)OC(O)(O)S1
product: CC(N)=O.OC(O)=S
reaction energy: -16.0 kcal/mol
barrier: 16.2 kcal/mol

reactant: CC1(N)OC(O)(O)S1
product: CC([NH3+])([S-])OC(=O)O
reaction energy: -0.6 kcal/mol
barrier: 17.7 kcal/mol

reactant: CC1(N)OC(O)(O)S1
product: CC(N)(O)SC(=O)O
reaction energy: -21.8 kcal/mol
barrier: 36.1 kcal/mol

reactant: CC1(N)OC(O)(O)S1
product: CC1(N)OC(=O)S1.O
reaction energy: -7.5 kcal/mol
barrier: 40.4 kcal/mol